Isomers, calculated energies in kcal/mol (gas phase, no zero-point energy; best shapes found; ±0.6 kcal/mol)

isomer,energy
CN(C=P)C(O)F,0.0
CNC(F)OC=P,10.5
CN1[C@H](F)O[C@@H]1P,17.1

isomer,energy
C=CC1=NCCC(C)=C1,0.0
C=CC1=CC(=C)CCN1,1.2
C=CC1=CC(C)=CCN1,2.5
C=C=C1C=C(C)CCN1,18.9
C=C=C1NCC[C@@H]2C[C@H]12,33.6

isomer,energy
C=CC1=C(C)C=CCN1,0.0
C=C=C1NCCC=C1C,13.7
C=C[C-]1[NH+]=CCC=C1C,17.1
C=C=C(N=C)C(C)C=C,38.8
C=C1C2=NCCCC12C,42.3

isomer,energy
C=C(CO)CC(C)N=O,0.0
C=C(CCC)CON=O,5.0
C=C1CON(O)C(C)C1,8.7